Loss of ethane: 12 computed examples (gas phase, electronic energies; products apart; closed-shell steps only; machine-learned potential)

barrier, reaction energy in kcal/mol
CC[BH-]1O[OH+]1>>B1OO1.CC  36.2 ± 0.4  -9.2 ± 0.3
C=C1CC1(CC)NC>>C=C1C/C1=N\C.CC  112.0 ± 0.6  26.7 ± 0.6
CCSOC1CCC1>>CC.[S-][O+]=C1CCC1  74.0 ± 2.1  38.6 ± 0.6
CC[C@]1(C)NS[C@@H](C)O1>>CC.CC1=NSC(C)O1  95.2 ± 0.6  7.2 ± 0.6
CCN[SiH](C)CC>>CC.CC/N=[SiH]/C  81.8 ± 0.5  48.4 ± 0.5
CC[BH-]1O[OH+]1>>CC.O=BO  27.4 ± 2.0  -102.3 ± 0.3
C=CP(C)C(C)C(O)(O)CC>>C=CP(C)C(C)C(=O)O.CC  78.7 ± 0.8  -4.3 ± 0.8
CCC(CC)(CC)OC>>CC.[CH2-][O+]=C(CC)CC  92.4 ± 0.4  67.1 ± 0.4
CC[SiH](C#CCCl)CC>>CC.CC[SiH]=C=C=CCl  83.8 ± 0.7  54.1 ± 0.6
BCC(N)(S)CC>>BCC(N)=S.CC  74.6 ± 0.5  3.4 ± 0.5
CCC(CC)(CC)OC>>C/C=C(/CC)OC.CC  109.8 ± 0.4  19.8 ± 0.4
CC[C@H](Cl)[C@H](P)CC>>CC.CCC(Cl)C=P  87.0 ± 2.1  21.1 ± 0.6